Calculated reaction energies (gas phase, electronic energies; reactants and products apart; from a machine-learned potential, ±4 kJ/mol)

CC1=[CH:3]C(C)[CH2:4]1.OC1=N[N:1]=[CH:2]C1>>CC1=[CH:4][C@@H](C)[C@@H:3]1[C@@H:2]1CC(O)=N[NH:1]1
broken C4-H5; formed N1-H5, C2-C3
ΔE = -81 kJ/mol

CC1C[C:3](C)=[CH:4]1.OC1=[N:1]N=C[CH2:2]1>>C[C@@H]1C[C@H:3](C)[C@H:4]1[n:1]1nc[cH:2]c1O
broken C2-H5; formed N1-C4, H5-C3
ΔE = -172 kJ/mol

C1=N[N:2]=C([OH:1])C1.CC1=CC(C)C1>>C1=N[NH:2]C(=[O:1])C1.CC1=CC(C)C1
broken O1-H3; formed N2-H3
ΔE = -60 kJ/mol